Calculated reaction energies (electronic energies, gas phase; reactants and products apart; ±0.6 kcal/mol)

**CN1NN1CS**
- C/N=[NH+]\[N-]CS: reaction energy -22.6 kcal/mol  (ring opening)
- CN1N[NH+]1C[S-]: reaction energy 28.4 kcal/mol  ([1,3] hydrogen shift)
- C=NNNCS: reaction energy -24.0 kcal/mol

**C/C=N\C=C/O.SPC1=CC1**
- C/C=N\C(C=O)C1(PS)CC1: reaction energy -48.6 kcal/mol  (addition)
- C/C=N\[C@@H](C=O)[C@@H]1C[C@H]1PS: reaction energy -49.3 kcal/mol  (addition)

**O/N=C(/Cl)C1(O)CN1**
- C=[NH+][C-](O)/C(Cl)=N\O: reaction energy 8.2 kcal/mol  (ring opening)
- NCC(=O)/C(Cl)=N\O: reaction energy -16.6 kcal/mol

**CC(C)C(N)(O)CBr**
- CC(C)C(=O)CBr.N: reaction energy 11.1 kcal/mol  (loss of ammonia)
- Br.CC(C)CC(N)=O: reaction energy -4.3 kcal/mol  (loss of hydrogen bromide)
- CC(C)C(=N)CBr.O: reaction energy 14.6 kcal/mol  (loss of water)
- CBr.CC(C)C(N)=O: reaction energy 0.0 kcal/mol  (loss of bromomethane)
- CBr.CC(C)C(=N)O: reaction energy 11.3 kcal/mol  (loss of bromomethane)
- CCC.NC(=O)CBr: reaction energy 1.5 kcal/mol